[R]C=C[N+](=O)[O-] with chloride (substitution at carbon): calculated barriers for 11 substituents R (gas phase, no zero-point energy; relative to the pair in contact; products in contact; lowest routes found)

R = hydroxy: O=[N+]([O-])/C=C/O.[Cl-] → O/C=C\Cl.O=N[O-]

| R | barrier (kcal/mol) | reaction energy (kcal/mol) |
|---|---|---|
| trimethylsilyl | 42.9 ± 0.7 | 17.5 ± 0.7 |
| H | 43.2 ± 0.4 | 15.2 ± 0.4 |
| fluoromethyl | 43.6 ± 0.6 | 19.6 ± 0.6 |
| methyl | 45.5 ± 0.5 | 16.2 ± 0.5 |
| carboxymethyl | 46.6 ± 0.7 | 19.3 ± 0.7 |
| aminomethyl | 47.0 ± 0.6 | 15.9 ± 0.6 |
| tert-butyl | 47.6 ± 0.7 | 17.7 ± 0.7 |
| 4-pyridyl | 48.8 ± 0.8 | 15.8 ± 0.9 |
| carbamoyl | 52.9 ± 0.6 | 25.6 ± 0.6 |
| hydroxy | 53.3 ± 0.5 | 31.8 ± 0.5 |
| amino | 54.5 ± 0.5 | 20.4 ± 0.5 |